Computed reactions, easiest found (gas phase, electronic energies; reactants and products apart)

# C=CC=C.CC(=O)N/C=C/C=O

| product | barrier (kJ/mol) | reaction energy (kJ/mol) | kind |
|---|---|---|---|
| CC(=O)N[C@H]1CC=CC[C@@H]1C=O | 92 ± 4 | -153 ± 4 | [4+2] cycloaddition |
| C=C[C@H]1C[C@H](NC(C)=O)C=CO1 | 102 ± 4 | -90 ± 4 | [4+2] cycloaddition |
| C=CCCOC(=C)N/C=C/C=O | 219 ± 4 | 44 ± 4 | addition |

---

# N.O=C/C=C\C1CC1

| product | barrier (kJ/mol) | reaction energy (kJ/mol) | kind |
|---|---|---|---|
| NC(/C=C\O)C1CC1 | 81 ± 2 | -40 ± 2 | addition |

---

# C1=CCC=C1.O=C/C=C\c1cccs1

| product | barrier (kJ/mol) | reaction energy (kJ/mol) | kind |
|---|---|---|---|
| O=C[C@H]1[C@@H](c2cccs2)[C@@H]2C=C[C@H]1C2 | 66 ± 4 | -99 ± 4 | [4+2] cycloaddition |
| O=C[C@H]1[C@@H](c2cccs2)[C@H]2C=C[C@@H]1C2 | 67 ± 4 | -99 ± 4 | [4+2] cycloaddition |
| O=C[C@H]1C=C2SC=C[C@@H]2[C@H]2C=CC[C@@H]12 | 123 ± 4 | -74 ± 4 | [4+2] cycloaddition |

---

# O=NC1C=CC=C1

| product | barrier (kJ/mol) | reaction energy (kJ/mol) | kind |
|---|---|---|---|
| O=NC1=CC=CC1 | 107 ± 2 | -34 ± 2 | [1,5] hydrogen shift |
| C1=C[C@H]2[C@H]3[C@@H]1ON32 | 152 ± 2 | 102 ± 2 |  |

---

# N/C(F)=N\C1C=C1

| product | barrier (kJ/mol) | reaction energy (kJ/mol) | kind |
|---|---|---|---|
| C=C/C=N\C(=N)F | 126 ± 2 | -132 ± 2 |  |
| C=C/C=N/C(=N)F | 149 ± 2 | -145 ± 2 |  |
| N=C(F)N1[C@H]2C[C@H]21 | 217 ± 3 | 37 ± 2 |  |

---

# C/N=C(/[SiH3])N=O

| product | barrier (kJ/mol) | reaction energy (kJ/mol) | kind |
|---|---|---|---|
| C=N/C([SiH3])=N\O | 98 ± 9 | -71 ± 9 | [1,5] hydrogen shift |
| CN([SiH3])C#[N+][O-] | 123 ± 9 | -42 ± 9 | [1,2] shift of a group |
| CN1[SiH2]/C1=N\O | 191 ± 9 | -47 ± 9 |  |
| CN=O.N#C[SiH3] | 228 ± 9 | -36 ± 9 |  |